Isomers by computed energy, kcal/mol (gas phase, electronic energies; best shapes found; machine-learned potential)

| isomer | energy |
|---|---|
| O=CONCCCCS | 0.0 |
| O=CSCCCCNO | 3.7 ± 0.6 |
| O=CC(CCS)CNO | 10.1 ± 0.6 |

---

| isomer | energy |
|---|---|
| C/C(N)=C/C1=CCSC1 | 0.0 |
| CC(=N)/C=C1\CCSC1 | 2.4 ± 0.6 |
| CC(N)=C=C1CCSC1 | 20.0 ± 0.6 |
| C/C(N)=C/[C@]12CS[C@H]1C2 | 27.5 ± 0.6 |

---

| isomer | energy |
|---|---|
| COC(=O)C(N)(Cl)/C=C\CN | 0.0 |
| COC(O)(/C=C/CN)C(=N)Cl | 18.6 ± 0.8 |
| CO[C@]1(O)[C@@H](/C=C/N)[C@]1(N)Cl | 28.9 ± 0.8 |

---

| isomer | energy |
|---|---|
| CN/C=C/[N+](=O)[O-] | 0.0 |
| C/N=C/C[N+](=O)[O-] | 3.3 ± 0.5 |
| C/N=C/CON=O | 5.3 ± 0.5 |
| C/[N+]([O-])=C/CN=O | 29.6 ± 0.5 |
| C=[N+]=CCN([O-])O | 52.3 ± 2.1 |
| C[N+]#CCN([O-])O | 59.8 ± 2.1 |